Computed barriers and reaction energies (gas phase, electronic energies; relative to separate molecules; ±0.03 eV)

CC(N=[CH2:3])=[S:4].CNN1C[CH:2]=[CH:1]1>>CNN1C[C@H:2]2[C@@H:1]1[S:4]C(C)=N[CH2:3]2
formed C1–S4, C2–C3
Ea = 0.37 eV   reaction energy -2.15 eV